Calculated barriers (electronic energies, gas phase; relative to separate molecules; closed-shell steps only)

Reactions of COCC(C)Br.[SiH4]

| product | barrier (kcal/mol) |
|---|---|
| CCCOC.[SiH3]Br | 65.1 ± 0.5 |
| C.CC(Br)CO[SiH3] | 67.2 ± 0.6 |
| CC(C)Br.CO[SiH3] | 68.7 ± 0.7 |
| COCC(C)([SiH3])Br.[H][H] | 79.6 ± 0.5 |
| COCC(Br)C[SiH3].[H][H] | 79.8 ± 0.5 |

Reactions of CS(=O)(=O)CCBr.[SiH4]

| product | barrier (kcal/mol) |
|---|---|
| C[SH](=O)(CCBr)O[SiH3] | 42.4 ± 0.6 |
| CS(=O)(=CCBr)O[SiH3].[H][H] | 60.4 ± 0.6 |

Reactions of NCCCBr.[SiH4]

| product | barrier (kcal/mol) |
|---|---|
| [H][H].[SiH3]NCCCBr | 40.7 ± 0.4 |
| NCCC([SiH3])Br.[H][H] | 78.8 ± 0.4 |
| NC([SiH3])CCBr.[H][H] | 80.2 ± 0.4 |
| NCC([SiH3])CBr.[H][H] | 83.4 ± 0.4 |

Reactions of CC(=O)C(C)Br.[SiH4]

| product | barrier (kcal/mol) |
|---|---|
| C[C@H](Br)[C@H](C)O[SiH3] | 35.6 ± 0.5 |

Reactions of CCBr.[SiH4]

| product | barrier (kcal/mol) |
|---|---|
| CC.[SiH3]Br | 67.0 ± 0.4 |
| CC([SiH3])Br.[H][H] | 78.0 ± 0.3 |
| [H][H].[SiH3]CCBr | 80.2 ± 0.3 |

Reactions of FCCCBr.[SiH4]

| product | barrier (kcal/mol) |
|---|---|
| CCCBr.F[SiH3] | 63.7 ± 0.4 |
| CCCF.[SiH3]Br | 64.8 ± 0.5 |
| FCCC([SiH3])Br.[H][H] | 79.7 ± 0.4 |
| FCC([SiH3])CBr.[H][H] | 81.3 ± 0.4 |